Computed reactions, easiest found (gas phase, electronic energies; products apart; closed-shell steps only)

product, barrier, reaction energy (kcal/mol)

From CC1(N)CC=C(N)C1
CC1=CC(N)=CC1.N	63.5 ± 0.6	+12.1 ± 0.6
CC1(N)CCC(=N)C1	71.2 ± 0.6	-2.7 ± 0.6
C=CC(N)CC(C)=N	72.6 ± 0.6	+18.1 ± 0.6
C=C1CC=C(N)C1.N	74.1 ± 0.6	+17.6 ± 0.6
C.N=C1CC=C(N)C1	86.7 ± 2.1	+14.0 ± 0.6
C/C=C(/N)CC(C)=N	94.9 ± 0.6	+9.5 ± 0.6

---

From O=C(C=S)C(=O)CCF
O=C1/C(=C/CF)OC1S	55.5 ± 0.6	+12.6 ± 0.6
C=CC(=O)C(=O)C=S.F	58.1 ± 0.6	+11.4 ± 0.6
O=C(CCF)C(O)=C=S	70.3 ± 2.1	+1.4 ± 0.6
O=C(C=S)/C(O)=C/CF	71.2 ± 0.6	+1.6 ± 0.6

---

From CC(C)C([SiH3])S
CC(C)C1[SiH2]S1.[H][H]	59.2 ± 0.4	+14.6 ± 0.4
CC(C)C[SiH2]S	63.1 ± 0.4	-26.1 ± 0.4
CC(C)=C[SiH3].S	70.3 ± 0.4	+17.3 ± 0.4
CC(C)C=S.[SiH4]	74.8 ± 0.4	+28.0 ± 0.4
C=C(C)C.[SiH3]S	75.2 ± 0.5	+3.8 ± 0.4
CCC.[SiH3]C=S	77.2 ± 0.5	+26.6 ± 0.4
CC(C)C([SiH3])=S.[H][H]	81.7 ± 0.4	+33.7 ± 0.4
C/C=C/C.[SiH3]S	83.2 ± 0.4	+5.0 ± 0.4
C[C@@H]1C[SiH2][C@H]1S.[H][H]	84.8 ± 0.4	+28.8 ± 0.4